Calculated reactions, lowest barriers found (electronic energies, gas phase; products apart; machine-learned potential, ±0.03 eV)

**C=C=C(O)C([SiH2]S)C(=C)C**

| product | reaction energy (eV) | barrier (eV) |
|---|---|---|
| C/C(=C/[SiH2]S)CCC#CO | 0.39 | 1.61 |
| C=C=C=O.CC(C)=C[SiH2]S | 0.80 | 1.84 |
| C=C(C)C([SiH2]S)C(C)=C=O | -0.84 | 2.62 |